Isomers by computed energy, kcal/mol (gas phase, no zero-point energy; best shapes found; machine-learned potential)

isomer,energy
CC(C=O)C(C)(C)C,0.0
C=CC(O)C(C)(C)C,9.3 ± 0.3
C[C@@H]1O[C@H]1C(C)(C)C,15.9 ± 0.3

---

isomer,energy
CC1=NC=CC(=O)OC1,0.0
CC12CN1C=CC(=O)O2,13.7 ± 0.6
C=C1CN1/C=C\C(=O)O,33.5 ± 0.6
[CH2-][n+]1ccc(=O)oc1C,37.5 ± 0.6

---

isomer,energy
O=C1O[C@@H]2C[C@H]1O[C@H]2Cl,0.0
O=C(O)[C@@]12C[C@@H]1[C@H](Cl)O2,28.3 ± 0.7
O=C=C1C[C@@H](O)[C@H](Cl)O1,32.2 ± 0.7
OC1=C2C[C@@H](O1)[C@H](Cl)O2,73.7 ± 0.7

---

isomer,energy
CS[C@@H](C)C(=O)[C@@H](C)Cl,0.0
CCSCC(=O)C(C)Cl,1.7 ± 0.6
C[C@@H]1SC[C@@]1(O)[C@@H](C)Cl,4.5 ± 0.6
C=C[C@@](O)(CS)[C@@H](C)Cl,13.2 ± 0.6

---

isomer,energy
C=CC(C)C(=N)F,0.0
C/C=C/C=C(\N)F,3.8 ± 0.5
C[C@H]1C(N)=C[C@@H]1F,11.4 ± 0.5
C[C@@H]1C=C[C@@]1(N)F,13.4 ± 0.5

---

isomer,energy
CC#CC#CC#CC,0.0
CC#CC#CC1=CC1,25.2 ± 0.3
C=C=C=C=CC1=CC1,34.8 ± 0.3
CC#CC=C=C1C=C1,37.9 ± 0.3
CC1=C=C=C=C2CC12,73.6 ± 0.3

---

isomer,energy
CC[SiH]=P,0.0
C=C[SiH2]P,1.3 ± 0.3
C=[Si](C)P,7.1 ± 0.3
P[SiH]1CC1,9.1 ± 0.3
CC[Si]#[PH2],17.4 ± 0.3
C/C=[SiH]\P,18.0 ± 0.3

---

isomer,energy
C=C1/C(=N/C)[C@H]2C[C@@H]1C2,0.0
C=C/C=C/C(C)=C=NC,4.3 ± 0.6
C=NC1=C(C)[C@H]2C[C@@H]1C2,9.1 ± 0.6
CN=C=C(C)C1C=CC1,21.0 ± 0.6
C/N=C/[C@]1(C)[C@@H]2C=C[C@@H]21,29.7 ± 0.6

---

isomer,energy
O=C(CCCl)c1ccc(F)cc1,0.0
O=C(CCl)Cc1ccc(F)cc1,4.7 ± 0.8
OC(/C=C/Cl)c1ccc(F)cc1,19.5 ± 0.8
Fc1ccc([C@@H]2O[C@H]2CCl)cc1,26.7 ± 0.8
O=C(/C=C1/C=CC(F)=CC1)CCl,30.8 ± 0.8
Fc1ccc([CH-]/[O+]=C\CCl)cc1,63.0 ± 0.8

---

isomer,energy
CC#CCC(=O)C#CC,0.0
CC#C[C@@H]1O[C@H]1C#CC,25.2 ± 0.4
C=C=C=CC(O)C#CC,25.5 ± 0.4